Easiest reactions found, calculated (gas phase, electronic energies; products apart; ±0.03 eV)

reaction, barrier, reaction energy (eV)
CC(O)(/C=C\Br)OCN -> CC(=O)/C=C\Br.NCO | 1.94 | +0.42
CC(O)(/C=C\Br)OCN -> C/C(O)=C\CBr.NC=O | 2.14 | -0.46
CC(O)(/C=C\Br)OCN -> C=N.CC(O)(O)/C=C\Br | 2.34 | +0.78
CC(O)(/C=C\Br)OCN -> CC(=C=CBr)OCN.O | 3.18 | +1.29